Computed barriers for different R in [R]CF with hydroxyborane (electronic energies, gas phase; reactants and products apart; closed-shell steps only; lowest routes found; ±0.5 kcal/mol)

R = fluoromethyl: BO.FCCF → CCF.OBF

| R | barrier (kcal/mol) | reaction energy (kcal/mol) |
|---|---|---|
| hydroxymethyl | 45 | -56 |
| trimethylsilyl | 46 | -64 |
| propynyl | 47 | -60 |
| aminomethyl | 49 | -55 |
| oxiranyl | 50 | -58 |
| carbamoyl | 51 | -57 |
| allyl | 52 | -56 |
| cyanomethyl | 52 | -58 |
| chloromethyl | 52 | -58 |
| H | 53 | -61 |
| fluoromethyl | 54 | -58 |
| formyl | 54 | -60 |
| trifluoromethoxy | 55 | -53 |
| bromo | 57 | -59 |